Calculated relative energies of isomers, eV (gas phase, no zero-point energy; best shapes found; machine-learned potential, ±0.012 eV)

O=C/C=C(\[O-])OO < O=C1CC([O-])OO1 < O=CCC(=O)O[O-] < O=C/C=C(/[O-])[OH+][O-]
0.00, 0.46, 0.69, 1.96